Reactions found by calculation (electronic energies, gas phase; machine-learned potential, ±0.7 kcal/mol)

CO[CH:1]1C=C(SC#N)N=[CH:2]1>>CO[C:1]1=CC(SC#N)=N[CH2:2]1
broken C1-H3; formed C2-H3
Ea = 22 kcal/mol; reaction energy -16 kcal/mol

CO[CH:1]1C=NC(SC#N)=[CH:2]1>>CO[C:1]1=CN=C(SC#N)[CH2:2]1
broken C1-H3; formed C2-H3
Ea = 26 kcal/mol; reaction energy -13 kcal/mol

CO[CH:1]1C=NC(SC#[N:2])=C1>>CO[C:1]1=C/C(=[S+]/[C-]=[NH:2])N=C1
broken C1-H3; formed N2-H3
Ea = 40 kcal/mol; reaction energy 30 kcal/mol

C[O:1][CH:2]1C=NC(SC#N)=[CH:3]1>>C[O:1][CH:3]1C(SC#N)=NC=[CH:2]1
broken O1-C2; formed O1-C3
Ea = 55 kcal/mol; reaction energy -4 kcal/mol